Lowest calculated barriers found (electronic energies, gas phase; reactants and products apart; closed-shell steps only; from a machine-learned potential, ±3 kJ/mol)

reactant: C[Si](C)(Cl)CC(=O)O.Cl
product: C[Si](C)(Cl)CC(O)(O)Cl
reaction energy: 36 kJ/mol
barrier: 100 kJ/mol

reactant: C[Si](C)(Cl)CC(=O)O.Cl
product: CC(=O)O.C[Si](C)(Cl)Cl
reaction energy: -100 kJ/mol
barrier: 211 kJ/mol

reactant: C[Si](C)(Cl)CC1CO1.NO
product: C.C[Si@](Cl)(C[C@H]1CO1)NO
reaction energy: -56 kJ/mol
barrier: 220 kJ/mol